Easiest computed reactions found for FC(F)(F)C1CO1, by partner (electronic energies, gas phase; reactants and products apart; closed-shell steps only; ±0.7 kcal/mol)

| partner | products | barrier (kcal/mol) | reaction energy (kcal/mol) |
|---|---|---|---|
| methylenetrimethylphosphorane | CP(C)(C)(C)C1(C(F)(F)F)CO1 | 18.5 | -0.5 |
| methylborane | CB[C@H]1O[C@@H]1C(F)(F)F.[H][H] | 22.9 | -0.7 |
| boron trifluoride | FCC(OB(F)F)C(F)(F)F | 35.3 | -21.1 |
| hydrazine | NNCC(O)C(F)(F)F | 42.0 | -33.5 |
| aniline | OC(CNc1ccccc1)C(F)(F)F | 44.5 | -33.0 |
| isoprene | CC(C)=CC[C@H]1O[C@H]1C(F)(F)F | 54.9 | -23.4 |
| silane | CC(O[SiH3])C(F)(F)F | 57.2 | -68.5 |
| formic acid | O[C@H]1OC[C@@H](C(F)(F)F)O1 | 59.3 | -23.6 |